Easiest reactions found, calculated (gas phase, electronic energies; products apart; closed-shell steps only)

COCS/C(C)=N/C(C)NO

| product | reaction energy (kcal/mol) | barrier (kcal/mol) |
|---|---|---|
| C/C=N/C(C)SCOC.N=O | 33 ± 2 | 65 ± 1 |
| COCS/C(C)=N/C(C)=N.O | -33 ± 1 | 65 ± 1 |

* * *

CC(=O)OC(O)C(=O)CCC(=O)O

| product | reaction energy (kcal/mol) | barrier (kcal/mol) |
|---|---|---|
| CC(=O)O.O=CC(=O)CCC(=O)O | 14 ± 1 | 56 ± 1 |
| CC(=O)OC(O)/C(O)=C/CC(=O)O | 9 ± 1 | 79 ± 1 |
| CCC(=O)C(O)OC(C)=O.O=C=O | -4 ± 1 | 83 ± 1 |
| CC(=O)OC=O.O=CCCC(=O)O | 18 ± 1 | 97 ± 1 |

* * *

C=C(C)[C@@H](O)C(=O)C[C@@H]1CO1

| product | reaction energy (kcal/mol) | barrier (kcal/mol) |
|---|---|---|
| C=C(C)C(O)C(=O)CC(C)=O | -30 ± 1 | 66 ± 2 |